Calculated reactions (electronic energies, gas phase; closed-shell steps only; from a machine-learned potential)

CO/N=C(/C=O)CN

| product | barrier (eV) |
|---|---|
| CO/N=C1\CNC1O | 2.47 ± 0.02 |
| CON[C]CN.[C-]#[O+] | 3.03 ± 0.03 |
| CONC1(C=O)CN1 | 3.44 ± 0.02 |

---

C=NC(C)(C=C=C(O)F)NO

| product | barrier (eV) |
|---|---|
| C=[NH+]C(C)(C=C=C([O-])F)NO | 0.76 ± 0.04 |
| C#CC(O)(F)C/N=C(\C)NO | 1.48 ± 0.03 |
| C#N.C/C(=C/C=C(\O)F)NO | 1.69 ± 0.03 |
| C=NC(C)(C=C=C=O)NO.F | 2.26 ± 0.03 |
| C/N=C(/C)C=C=C(O)F.N=O | 2.41 ± 0.03 |

---

O=C(O)C1OS1

| product | barrier (eV) |
|---|---|
| O=C(O)C(=O)S | 1.93 ± 0.09 |
| O=C=O.[CH-]1O[SH+]1 | 2.32 ± 0.02 |